Easiest reactions found, calculated (gas phase, electronic energies; products apart; closed-shell steps only; machine-learned potential, ±0.6 kcal/mol)

Reactant: C=C=CC(NN)NN
Product: C#C/C=C/NN.NN
Reaction energy: 16.3 kcal/mol
Barrier: 58.2 kcal/mol

Reactant: C=C=CC(NN)NN
Product: C#CCC(NN)NN
Reaction energy: 0.9 kcal/mol
Barrier: 58.9 kcal/mol

Reactant: C=C=CC(NN)NN
Product: CC1=CC(NN)N1N
Reaction energy: -8.3 kcal/mol
Barrier: 89.1 kcal/mol

Reactant: CCCCO/C=C(\C)[SiH2]C
Product: C=CCC.C[SiH2]C(C)C=O
Reaction energy: 9.7 kcal/mol
Barrier: 50.7 kcal/mol